Lowest calculated barriers found (electronic energies, gas phase; products apart; machine-learned potential, ±0.03 eV)

product, barrier, reaction energy (eV)

Start: CC(F)[N+](=O)[O-]
C=CF.O=NO	2.17	+0.87
CC(F)ON=O	2.63	-0.25  ([1,2] shift of a group)
C/C(F)=[N+](/[O-])O	2.96	+0.75  ([1,3] hydrogen shift)
C=C[N+](=O)[O-].F	3.10	+0.69  (loss of hydrogen fluoride)
CO/[N+]([O-])=C/F	4.50	+1.43  ([1,3] shift of a group)


Start: NC1=NCOCC1SS
N=C1NCOCC1SS	2.15	+0.25  ([1,3] hydrogen shift)
C=C(SS)/C(N)=N\CO	2.72	+0.59
NC1=NCOCC1=S.S	2.93	+0.94  (loss of hydrogen sulfide)
C=N[C@@H](N)[C@H](C=O)SS	3.39	+0.88
NC1=C(SS)COCN1	3.50	+0.19  ([1,3] hydrogen shift)
N=C=NCOCCSS	3.94	+1.01